Computed reactant, transition state and product (gas phase, no zero-point energy; ±0.8 kcal/mol)

CC[C@](C)(Br)[C@@](C)(O)F → CCC(C)(Br)C(C)=O.F (loss of hydrogen fluoride)

Start (Å)
C -0.35 0.58 -2.58
C -0.19 -0.41 -1.44
C 0.30 0.19 -0.11
C -0.57 1.34 0.36
Br 2.12 0.89 -0.42
C 0.40 -0.91 0.98
C 0.92 -0.47 2.32
O -0.84 -1.49 1.20
F 1.24 -1.90 0.49
H -0.62 0.04 -3.49
H -1.14 1.30 -2.38
H 0.57 1.12 -2.78
H 0.50 -1.21 -1.73
H -1.16 -0.87 -1.25
H -0.60 2.12 -0.40
H -0.18 1.78 1.28
H -1.58 0.98 0.54
H 0.21 0.19 2.80
H 1.88 0.03 2.22
H 1.04 -1.36 2.93
H -1.12 -1.93 0.39

Saddle point (Å), 41.9 kcal/mol above the start
C -0.42 0.66 -2.56
C -0.26 -0.34 -1.43
C 0.24 0.26 -0.11
C -0.62 1.44 0.36
Br 2.07 0.90 -0.37
C 0.19 -0.75 1.02
C 0.96 -0.54 2.28
O -0.87 -1.50 1.08
F 1.04 -2.26 0.34
H -0.70 0.13 -3.47
H -1.21 1.38 -2.36
H 0.50 1.19 -2.76
H 0.43 -1.13 -1.72
H -1.22 -0.81 -1.21
H -0.59 2.23 -0.39
H -0.25 1.85 1.29
H -1.65 1.10 0.49
H 0.42 0.22 2.85
H 1.97 -0.21 2.11
H 0.94 -1.47 2.85
H -0.14 -2.32 0.65

Product (Å), -2.2 kcal/mol from the start
C -0.44 1.16 -2.58
C -0.28 0.01 -1.60
C 0.25 0.39 -0.23
C -0.55 1.50 0.44
Br 2.12 1.01 -0.42
C 0.39 -0.84 0.67
C 0.70 -0.64 2.13
O 0.22 -1.94 0.20
F 0.40 -3.96 1.85
H -0.74 0.77 -3.55
H -1.20 1.87 -2.26
H 0.50 1.70 -2.71
H 0.37 -0.76 -2.02
H -1.25 -0.48 -1.44
H -0.54 2.39 -0.17
H -0.14 1.75 1.42
H -1.58 1.17 0.56
H -0.23 -0.39 2.64
H 1.41 0.17 2.28
H 1.08 -1.57 2.55
H 0.34 -3.29 1.20

Changing bonds at start, saddle and product (Å; atoms numbered as listed): C6–F9 1.39, 1.86, 3.34; O8–H21 0.96, 1.17, 1.69; F9–H21 2.37, 1.23, 0.94


C=CCN/C=C\c1ccncc1 → C=CC.N=C=Cc1ccncc1 (loss of propene)

Start (Å)
C -1.02 -0.26 -1.04
C -1.30 0.00 0.25
N -0.57 0.75 1.14
C -0.78 0.49 2.56
C -0.41 -0.90 2.98
C -1.26 -1.76 3.52
C 0.17 0.16 -1.78
C 0.65 -0.62 -2.84
C 1.78 -0.22 -3.53
N 2.47 0.90 -3.26
C 1.99 1.66 -2.28
C 0.86 1.35 -1.52
H -1.71 -0.90 -1.57
H -2.21 -0.41 0.67
H 0.40 0.88 0.89
H -0.20 1.23 3.11
H -1.83 0.67 2.79
H 0.62 -1.20 2.79
H -0.96 -2.76 3.80
H -2.29 -1.48 3.71
H 0.15 -1.54 -3.11
H 2.17 -0.82 -4.34
H 2.53 2.58 -2.08
H 0.51 2.05 -0.78

Saddle point (Å), 60.0 kcal/mol above the start
C -0.38 -0.65 -0.62
C -0.33 -0.23 0.65
N 0.15 0.74 1.38
C -0.68 0.62 3.32
C -0.74 -0.75 3.45
C -1.62 -1.44 2.58
C 0.31 -0.00 -1.73
C 0.34 -0.61 -2.99
C 1.01 0.00 -4.04
N 1.64 1.18 -3.94
C 1.59 1.77 -2.74
C 0.96 1.23 -1.62
H -0.95 -1.54 -0.85
H -1.03 -1.06 1.41
H 1.11 0.59 1.67
H 0.07 1.19 3.85
H -1.54 1.17 2.97
H 0.08 -1.28 3.89
H -1.62 -2.52 2.57
H -2.58 -0.99 2.37
H -0.15 -1.57 -3.14
H 1.05 -0.47 -5.01
H 2.09 2.72 -2.66
H 0.96 1.77 -0.69

Product (Å), 16.5 kcal/mol from the start
C -1.03 -0.05 -1.21
C -1.26 0.65 -0.11
N -1.51 1.39 0.82
C -0.36 0.47 3.96
C -0.13 -0.63 3.23
C -1.18 -1.63 2.86
C 0.12 0.19 -2.07
C 0.32 -0.59 -3.21
C 1.43 -0.34 -4.02
N 2.33 0.61 -3.78
C 2.13 1.35 -2.69
C 1.07 1.19 -1.82
H -1.73 -0.83 -1.47
H -1.26 -1.72 1.77
H -1.14 1.11 1.73
H 0.43 1.16 4.20
H -1.35 0.69 4.34
H 0.87 -0.82 2.87
H -0.92 -2.62 3.24
H -2.15 -1.35 3.25
H -0.37 -1.37 -3.47
H 1.59 -0.94 -4.91
H 2.87 2.12 -2.50
H 0.97 1.83 -0.95

Bond lengths, start to saddle to product (Å; atoms in order): C2–H14 1.08, 1.33, 3.03; N3–C4 1.46, 2.11, 3.47; C6–H14 3.30, 1.36, 1.09


C=CC(S)N/C=C\c1cccs1 → C=CC([S-])[NH2+]/C=C\c1cccs1 ([1,3] hydrogen shift)

Start (Å)
C -0.21 1.99 0.06
C 0.55 1.21 0.84
N 0.86 -0.13 0.64
C 1.40 -0.88 1.74
C 1.96 -2.18 1.21
C 1.81 -3.39 1.74
C -0.94 1.64 -1.15
C -1.84 2.45 -1.80
C -2.39 1.86 -2.97
C -1.90 0.60 -3.20
S -0.76 0.15 -2.00
S 0.27 -1.07 3.18
H -0.31 3.03 0.36
H 1.04 1.64 1.70
H 0.20 -0.66 0.09
H 2.22 -0.30 2.17
H 2.53 -2.05 0.30
H 2.27 -4.25 1.28
H 1.24 -3.54 2.65
H -2.10 3.44 -1.45
H -3.11 2.34 -3.61
H -2.13 -0.07 -4.00
H -0.65 -1.80 2.53

Saddle point (Å), 35.8 kcal/mol above the start
C -0.31 1.89 0.10
C 0.30 1.14 1.02
N 0.35 -0.29 1.06
C 1.47 -0.89 1.91
C 2.09 -2.03 1.16
C 2.03 -3.30 1.55
C -1.01 1.51 -1.11
C -1.83 2.34 -1.84
C -2.40 1.71 -2.98
C -2.00 0.42 -3.12
S -0.94 -0.05 -1.86
S 0.49 -1.26 3.38
H -0.32 2.96 0.30
H 0.72 1.59 1.91
H 0.25 -0.74 0.16
H 2.22 -0.11 2.07
H 2.63 -1.76 0.26
H 2.51 -4.08 0.98
H 1.50 -3.56 2.46
H -2.03 3.36 -1.54
H -3.08 2.20 -3.66
H -2.26 -0.29 -3.89
H -0.36 -0.73 1.99

Product (Å), 27.2 kcal/mol from the start
C -0.86 1.69 0.45
C -0.21 0.91 1.32
N 0.23 -0.44 1.03
C 1.59 -0.79 1.78
C 2.16 -1.93 0.98
C 2.44 -3.12 1.49
C -1.32 1.41 -0.90
C -1.70 2.36 -1.81
C -2.11 1.81 -3.06
C -2.05 0.45 -3.07
S -1.51 -0.17 -1.57
S 1.16 -1.04 3.46
H -1.07 2.69 0.80
H 0.06 1.20 2.32
H 0.30 -0.61 0.02
H 2.18 0.11 1.61
H 2.38 -1.72 -0.07
H 2.87 -3.90 0.88
H 2.25 -3.31 2.54
H -1.67 3.42 -1.59
H -2.43 2.40 -3.90
H -2.31 -0.23 -3.87
H -0.40 -1.13 1.46

Changing bonds at start, saddle and product (Å; atoms numbered as listed): S12–H23 1.34, 1.72, 2.54; N3–H23 2.94, 1.25, 1.03